Computed reactions and barriers (gas phase, electronic energies; products apart; ±0.4 kcal/mol)

reactant: O=C(O)[NH:1]C=[S:2]
product: O=C(O)/[N:1]=C/[SH:2]
bonds: broken N1–H3; formed S2–H3
barrier: 41.2 kcal/mol
reaction energy: +13.7 kcal/mol

reactant: O=[C:1](O)[NH:2]C=[S:3]
product: O=[C:1](O)[S:3]C=[NH:2]
bonds: broken C1–N2; formed C1–S3
barrier: 44.9 kcal/mol
reaction energy: +12.1 kcal/mol

reactant: O=[C:1]([OH:2])[NH:3]C=S
product: O=[C:1]=[O:2].S=C[NH2:3]
bonds: broken C1–N3, O2–H4; formed N3–H4
barrier: 53.5 kcal/mol
reaction energy: -2.6 kcal/mol

reactant: OC(=[O:1])[NH:2]C=S
product: OC([OH:1])=[N:2]C=S
bonds: broken N2–H3; formed O1–H3
barrier: 53.9 kcal/mol
reaction energy: +14.5 kcal/mol

reactant: O=[C:1]([OH:2])[NH:3]C=S
product: O=[C:1]=[N:3]C=S.[OH2:2]
bonds: broken C1–O2, N3–H4; formed O2–H4
barrier: 61.9 kcal/mol
reaction energy: +31.3 kcal/mol